[4+2] cycloaddition: 12 computed examples (electronic energies, gas phase; relative to separate molecules; closed-shell steps only; from a machine-learned potential, ±4 kJ/mol)

reaction energy in kJ/mol
Fc1cncs1.O=C1C/C1=C/Cl>>F[C@@]12OC3=C(C3)[C@H](Cl)[C@@H]1N=CS2  4
C=NC#CC=O.CCC(=S)CCl>>CCC1(CCl)SCN=C=C1C=O  -134
C/C(F)=C(\F)Br.C=C1C(=O)C1C>>C[C@@H]1C2=C1O[C@](F)(Br)[C@](C)(F)C2  -96
C=C/C(S)=C/C.O=C1NCN1O>>C[C@@H]1C(S)=CCO[C@@]12NCN2O  -31
C=C1COC1Cl.N=c1ccss1>>Cl[C@@H]1OC[C@]12CNC1=C[C@H]2SS1  113
C=C1PCCS1.F/C=C/C(=S)S>>F[C@@H]1C=C(S)SC[C@]12PCCS2  -144
Cn1ccc(=O)o1.Fn1cccc1>>CN1OC2=C[C@@H]1[C@H]1[C@H](C=CN1F)O2  274
C=C(N)C(=C)F.CC(Cl)=C=S>>C/C(Cl)=C1\CC(F)=C(N)CS1  -192
C#C/C(C)=N\O.C/C=C/C=C=S>>C/C(=N/O)C1=CC(=S)C=CC1C  -300
C/C(F)=C(\F)Br.C=C1C(=O)C1C>>C[C@@H]1C2=C1O[C@@](C)(F)[C@@](F)(Br)C2  -114
C=C1COC1Cl.N=c1ccss1>>Cl[C@@H]1OC[C@@]12CNC1=C[C@@H]2SS1  116
CNC(S)C=O.N/C=N/C=O>>CN[C@@H](S)[C@H]1OC=N[C@@H](N)O1  -42